Isomers, calculated energies in kcal/mol (electronic energies, gas phase; best shapes found; machine-learned potential, ±0.6 kcal/mol)

| isomer | energy |
|---|---|
| O=C(F)O[C@]12C[C@H]1C2=O | 0 |
| O=C(F)OC12CC1=C2O | 25 |
| O=C1[C@]23C[C@]12O[C@@]3(O)F | 38 |
| O=C(F)OC1(O)C2=C1C2 | 51 |

| isomer | energy |
|---|---|
| C/C(=C(\C)C(C)O)C(C)C | 0 |
| CC/C(C)=C(/C)C(C)OC | 8 |
| CC[C@]1(C)[C@H](C)[C@@]1(C)OC | 16 |